Loss of isocyanic acid, calculated (gas phase, no zero-point energy; products apart; closed-shell steps only; machine-learned potential, ±0.6 kcal/mol)

barrier, reaction energy in kcal/mol
NC(=O)SC1CC1 → N=C=O.SC1CC1: 52, +18
CC(C)CC(Cl)C(N)=O → CC(C)CCCl.N=C=O: 89, +15
NC(=O)c1cccc2ccccc12 → N=C=O.c1ccc2ccccc2c1: 77, +16
C[C@@]12CN(C[C@@H]1SN=C=O)O2 → CC12CN(CC1=S)O2.N=C=O: 67, +5
C=CCC(C)CC(N)=O → C=CCC(C)C.N=C=O: 87, +16